[3+2] cycloaddition: 10 computed examples (gas phase, electronic energies; relative to separate molecules; closed-shell steps only; ±0.04 eV)

barrier, reaction energy in eV
- C=[N+](C)[O-].CC(=O)OP(=O)(O)O → CC(=O)OP1(O)(O)OCN(C)O1: 0.57, -0.23
- C=[N+]=[N-].CC(=O)OP(=O)(O)O → CC(=O)OP1(O)(O)N=NCO1: 1.56, -0.03
- C=[N+]=[N-].O=C(CS)OP(=O)(O)O → O=C(CS)OP1(O)(O)CN=NO1: 1.90, 0.97
- C=C(C)CC(=O)OP(=O)(O)O.O=[O+][O-] → CC1(CC(=O)OP(=O)(O)O)COOO1: 0.15, -2.50
- C=C(C)CC(=O)OP(=O)(O)O.C=[N+]=[N-] → CC1(CC(=O)OP(=O)(O)O)CN=NC1: 0.71, -1.65
- CC(=O)CCC(=O)OP(=O)(O)O.[N-]=[N+]=N → CC(=O)CCC(=O)OP1(O)(O)N=NNO1: 2.64, 1.91
- C=[N+]=[N-].O=C(CS)OP(=O)(O)O → O=P(O)(O)OC1(CS)N=NCO1: 0.87, -0.60
- CS(=O)(=O)CC(=O)OP(=O)(O)O.O=[O+][O-] → CS(=O)(=O)CC1(OP(=O)(O)O)OOOO1: 1.41, 0.70
- CN=[N+]=[N-].NCCC(=O)OP(=O)(O)O → CN1N=NP(O)(O)(OC(=O)CCN)O1: 2.66, 1.93
- C=[N+](C)[O-].O=C(CCCl)OP(=O)(O)O → CN1COC(CCCl)(OP(=O)(O)O)O1: 0.34, -0.55